Isomers by computed energy, kcal/mol (electronic energies, gas phase; best shapes found; ±0.6 kcal/mol)

isomer,energy
CC/C(=N\O)SC,0.0
CC/C(=N/O)SC,2.5
CCC(N=O)SC,18.2
CC/C=[N+](\[O-])SC,21.5
CCC([S-])[N+](C)=O,33.6

isomer,energy
C[C@@H]1CC(=O)N[C@]1(N)Cl,0.0
C[C@@H]1CC(=O)N[C@@]1(N)Cl,0.5
C[C@@H]1C=C(O)N[C@]1(N)Cl,27.2
CC(C=C=O)C(N)(N)Cl,32.7
NC(N)(Cl)[C@@H]1C[C@H]1C=O,39.6
NC(N)(Cl)[C@@H]1C[C@@H]1C=O,43.4

isomer,energy
C=C(C)/C(OC)=C(\C)S,0.0
C=C(S)C(OC)=C(C)C,0.8
COC1=C(C)CC1(C)S,3.6
C=[O+][C-](C(=C)C)C(C)S,44.4

isomer,energy
CC[C@@](O)(Cl)[C@@]1(C)CS1,0.0
CC/C(Cl)=C(/C)CSO,18.1
CCC(Cl)C1(C)CS1=O,21.4

isomer,energy
CC(=O)C(O)CC(=O)CC=O,0.0
O=CCC(=O)C/C(O)=C\CO,15.8
O=CCC(=O)C[C@@H](O)[C@H]1CO1,29.5
O=C(/C=C/O)C[C@@H](O)[C@H]1CO1,33.5
O=CC/C(O)=C/[C@@H](O)[C@H]1CO1,37.2
O[C@H](/C=C1/C[C@H](O)O1)[C@H]1CO1,52.0

isomer,energy
COC1(C)NCCO1,0.0
CO/C(C)=N\CCO,5.6
C=C(NCCO)OC,13.8